Calculated reaction energies (electronic energies, gas phase; machine-learned potential)

CS(=O)C1C=CC2=CC=[CH:1][CH:2]21 → CS(=O)C1C=CC2=[C:2]1[CH2:1]C=C2 ([1,5] hydrogen shift): broken C2–H3; formed C1–H3; reaction energy -14 ± 3 kJ/mol

CS([CH:1]1C=CC2=CC=CC21)=[O:2] → C[S+]([C:1]1=C[CH-]C2=CC=CC21)[OH:2] ([1,3] hydrogen shift): broken C1–H3; formed O2–H3; reaction energy 99 ± 3 kJ/mol

CS([CH:3]1C=CC2=C[CH:1]=[CH:2]C21)=[O:4] → C[S+]1[C:3]2=C[CH-]C3=C[CH2:1][CH:2](C32)[O:4]1 (rearrangement): broken C3–H5; formed C1–H5, C2–O4; reaction energy 133 ± 3 kJ/mol

---

O=C[C@@H]1C=CC2=CC=[CH:1][C@H:2]21 → O=CC1C=CC2=[C:2]1[CH2:1]C=C2 ([1,5] hydrogen shift): broken C2–H3; formed C1–H3; reaction energy -15 ± 2 kJ/mol

O=C[C@@H]1C=C[C:1]2=CC=C[C@@H:2]12 → O=C[C@@H]1C=C[C@H:1]2C=CC=[C:2]12 ([1,5] hydrogen shift): broken C2–H3; formed C1–H3; reaction energy 18 ± 2 kJ/mol

O=C[C@@H:2]1C=CC2=[CH:1]C=C[C@H]21 → O=C[C:2]1=CC=C2C1C=C[CH2:1]2 ([1,5] hydrogen shift): broken C2–H3; formed C1–H3; reaction energy -15 ± 2 kJ/mol

O=C[C@H]1[C@@H:1]2C=CC=C2C=[CH:2]1 → O=CC1[C:1]2=CC=CC2=C[CH2:2]1 ([1,7] hydrogen shift): broken C1–H3; formed C2–H3; reaction energy -27 ± 2 kJ/mol

---

C1=C[C@@H:2]2[C@@H](c3cccs3)C=C[C:1]2=C1 → C1=C[C@H:1]2C=C[C@H](c3cccs3)[C:2]2=C1 ([1,5] hydrogen shift): broken C2–H3; formed C1–H3; reaction energy 19 ± 4 kJ/mol

C1=C[C@H:2](c2cccs2)[C@@H]2C1=CC=[CH:1]2 → C1=C[CH2:1]C2C1=CC=[C:2]2c1cccs1 (hydrogen shift): broken C2–H3; formed C1–H3; reaction energy -24 ± 4 kJ/mol

---

S[C@@H]1C=CC2=CC=[CH:1][C@H:2]21 → SC1C=CC2=[C:2]1[CH2:1]C=C2 ([1,5] hydrogen shift): broken C2–H3; formed C1–H3; reaction energy -9 ± 3 kJ/mol

S[C@@H]1C=C[C:1]2=CC=C[C@@H:2]12 → S[C@@H]1C=C[C@H:1]2C=CC=[C:2]12 ([1,5] hydrogen shift): broken C2–H3; formed C1–H3; reaction energy 16 ± 3 kJ/mol

C1=C2C=[CH:2][C@@H]([SH:3])[C@@H]2[CH:1]=C1 → C1=C[CH2:1][C@@H]2C1=C[C@@H:2]1[C@H]2[S:3]1 (rearrangement): broken S3–H4; formed C1–H4, C2–S3; reaction energy 3 ± 3 kJ/mol

S[C@H]1[C@H]2C(=CC=[CH:1]2)C=[CH:2]1 → S[C@H]1[C@H]2C3=C[C@@H:2]1[C@@H:1]2C=C3 (ring closure (ring of 4)): formed C1–C2; reaction energy 292 ± 3 kJ/mol

---

FC(F)(F)[C@H]1C=CC2=CC=[CH:1][C@H:2]21 → FC(F)(F)C1C=CC2=[C:2]1[CH2:1]C=C2 ([1,5] hydrogen shift): broken C2–H3; formed C1–H3; reaction energy -10 ± 4 kJ/mol

FC(F)(F)[C@H]1C=C[C:1]2=CC=C[C@@H:2]12 → FC(F)(F)[C@H]1C=C[C@H:1]2C=CC=[C:2]12 ([1,5] hydrogen shift): broken C2–H3; formed C1–H3; reaction energy 15 ± 4 kJ/mol

FC(F)(F)[C@@H]1[C@@H:1]2C=CC=C2C=[CH:2]1 → FC(F)(F)C1[C:1]2=CC=CC2=C[CH2:2]1 ([1,7] hydrogen shift): broken C1–H3; formed C2–H3; reaction energy -26 ± 4 kJ/mol

---

CC(=O)N[C@H]1C=C[C:1]2=CC=C[C@@H:2]12 → CC(=O)N[C@H]1C=C[C@H:1]2C=CC=[C:2]12 ([1,5] hydrogen shift): broken C2–H3; formed C1–H3; reaction energy 17 ± 4 kJ/mol

C[C:3](N[C@H]1C=C[C:1]2=CC=[CH:2][C@@H]12)=[O:4] → C[C@@:3]12N[C@H]3C=C[C@@:1]14C=C[C@H:2]([C@@H]34)[O:4]2 (rearrangement): formed C1–C3, C2–O4; reaction energy 128 ± 4 kJ/mol

O=C(N[C@@H]1[C@H]2C(=CC=[CH:1]2)C=[CH:2]1)[CH3:3] → O=C1N[C@@H]2[C@H]3C(=C[C@@H:2]2[CH2:3]1)C=C[CH2:1]3 (rearrangement): broken C3–H4; formed C1–H4, C2–C3; reaction energy -72 ± 4 kJ/mol

---

N[C@@H:2]1C=CC2=CC=C[C@H:1]21 → N/[CH:2]=C/C=C1C=CC=[CH:1]1 (ring opening): broken C1–C2; reaction energy -11 ± 3 kJ/mol

N[C@@H]1C=CC2=CC=[CH:1][C@H:2]21 → NC1C=CC2=[C:2]1[CH2:1]C=C2 ([1,5] hydrogen shift): broken C2–H3; formed C1–H3; reaction energy 1 ± 3 kJ/mol

---

CC(=O)[C@H]1C=CC2=CC=[CH:1][C@H:2]21 → CC(=O)C1C=CC2=[C:2]1[CH2:1]C=C2 ([1,5] hydrogen shift): broken C2–H3; formed C1–H3; reaction energy -4 ± 2 kJ/mol

CC(=O)[C@H]1C=C[C:1]2=CC=C[C@@H:2]12 → CC(=O)[C@H]1C=C[C@H:1]2C=CC=[C:2]12 ([1,5] hydrogen shift): broken C2–H3; formed C1–H3; reaction energy 20 ± 2 kJ/mol

C[C:3]([C@@H]1[C@@H]2C=C[CH:1]=C2C=[CH:2]1)=[O:4] → C[C@@:3]12[C@@H]3[C@@H]4C=C[C@@H:1](C4=C[C@@H:2]31)[O:4]2 (rearrangement): formed C1–O4, C2–C3; reaction energy 249 ± 2 kJ/mol

O=C([C@@H]1[C@@H]2C=C[CH:1]=C2C=[CH:2]1)[CH3:3] → O=C1[C@@H]2[C@@H]3C=C[CH2:1]C3=C[C@@H:2]2[CH2:3]1 (rearrangement): broken C3–H4; formed C1–H4, C2–C3; reaction energy 30 ± 2 kJ/mol

C[C:3]([C@@H]1[C@@H]2C=C[CH:1]=C2C=[CH:2]1)=[O:4] → C[C@:3]12[C@@H]3[C@@H]4C=C[C@H:1]1C4=C[C@@H:2]3[O:4]2 (rearrangement): formed C1–C3, C2–O4; reaction energy 295 ± 2 kJ/mol